Computed reactions, easiest found (electronic energies, gas phase; reactants and products apart; machine-learned potential, ±3 kJ/mol)

Reactant: COC(=O)/C=C/Oc1ccccc1.Cl
Product: COC(=O)CC(Cl)Oc1ccccc1
Barrier: 115 kJ/mol
Reaction energy: -70 kJ/mol

Reactant: COC(=O)/C=C/Oc1ccccc1.Cl
Product: COC(=O)/C=C/OC1=CC=CC(Cl)C1
Barrier: 196 kJ/mol
Reaction energy: 59 kJ/mol

Reactant: COC(=O)/C=C/Oc1ccccc1.Cl
Product: COC(=O)C(Cl)COc1ccccc1
Barrier: 232 kJ/mol
Reaction energy: -45 kJ/mol

Reactant: COC(=O)/C=C/O.Cl
Product: COC(O)(Cl)/C=C/O
Barrier: 93 kJ/mol
Reaction energy: 48 kJ/mol

Reactant: COC(=O)/C=C/O.Cl
Product: COC(=O)CC(O)Cl
Barrier: 127 kJ/mol
Reaction energy: -75 kJ/mol

Reactant: COC(=O)/C=C/O.Cl
Product: CO.O=C(Cl)/C=C/O
Barrier: 144 kJ/mol
Reaction energy: 55 kJ/mol

Reactant: COC(=O)/C=C/O.Cl
Product: COC(=O)C(Cl)CO
Barrier: 234 kJ/mol
Reaction energy: -42 kJ/mol

Reactant: COC(=O)/C=C/CO.Cl
Product: COC(O)(Cl)/C=C/CO
Barrier: 87 kJ/mol
Reaction energy: 40 kJ/mol

Reactant: COC(=O)/C=C/CO.Cl
Product: COC(=O)C(Cl)CCO
Barrier: 201 kJ/mol
Reaction energy: -63 kJ/mol

Reactant: C=CC/C=C\C(=O)OC.Cl
Product: C=CC/C=C\C(O)(Cl)OC
Barrier: 94 kJ/mol
Reaction energy: 44 kJ/mol

Reactant: C=CC/C=C\C(=O)OC.Cl
Product: C=CC/C=C\C(=O)Cl.CO
Barrier: 128 kJ/mol
Reaction energy: 56 kJ/mol

Reactant: C=CC/C=C\C(=O)OC.Cl
Product: C=CCCC(Cl)C(=O)OC
Barrier: 195 kJ/mol
Reaction energy: -63 kJ/mol